Easiest reactions found, calculated (gas phase, no zero-point energy; ±0.02 eV)

Reactions of C=C1CSCP(O)O1
  CC(=O)CSCP=O   activation energy 1.40 eV, reaction energy 0.86 eV
  C=C(C)OP(O)C=S   activation energy 2.17 eV, reaction energy 0.91 eV
  C=C(CSC)OP=O   activation energy 2.88 eV, reaction energy 0.14 eV
  C=C=CSCP(O)O   activation energy 3.58 eV, reaction energy 1.12 eV